Isomers, calculated energies in kcal/mol (gas phase, electronic energies; best shapes found; from a machine-learned potential, ±0.6 kcal/mol)

C#CCC1CCC(=O)N1  0
C#CCC1CCC(O)=N1  11
C#C/C=C/CCC(=N)O  24
C#CCC1CC=C(O)N1  26
C#CCC(=N)CCC=O  30